[1,5] hydrogen shift: 4 computed examples (gas phase, no zero-point energy; closed-shell steps only; ±2 kJ/mol)

(barrier, reaction energy; kJ/mol)
C#CC(/C=C\N)=C/Cl>>C#C/C(=C/C=N)CCl  145  11
C/C(C#N)=C(\CN)NCCO>>CC(=C=N)/C(CN)=N/CCO  218  97
CC/C=C1\C=NSN1>>C/C=C/C1=CNSN1  375  41
BrC#CN=C1CC1>>BrC=C=NC1=CC1  237  19